Dissociation: 6 computed examples (electronic energies, gas phase; products in contact; machine-learned potential)

barrier, reaction energy in kcal/mol
N[C@H]1N(N)SN(S)[C@@]1(N)Br | NC1C(=[NH2+])N(S)SN1N.[Br-] | 8.4 ± 0.7 | +1.5 ± 0.7
C=N/C(O)=C\C(Cl)NC | C=N/C(O)=C\C=[NH+]\C.[Cl-] | 12.7 ± 0.7 | -3.2 ± 0.6
O=C1C(Br)CCNN1Br | O=C1N=[NH+]CCC1Br.[Br-] | 16.6 ± 2.1 | +5.8 ± 0.7
CC[C@]1(C)CCCC[C@@]1(N)Cl | CCC1(C)CCCCC1=[NH2+].[Cl-] | 25.0 ± 0.8 | +9.2 ± 0.8
C=CC(C)(N=C)C(=O)C=S | C=CC(C)=[N+]=C.O=C=C[S-] | 37.1 ± 0.7 | +35.0 ± 2.1
C=C([O-])C(=O)OC | C=C=O.CO[C-]=O | 45.4 ± 0.3 | +41.4 ± 0.3